[R]COCOC with hydrogen chloride: computed barriers against R (gas phase, no zero-point energy; relative to separate molecules; closed-shell steps only; lowest routes found; ±0.6 kcal/mol)

R = dimethylphosphino: COCOCP(C)C.Cl → CCl.CP(C)COCO

barrier, kcal/mol
COCOCC(F)F.Cl → CCl.OCOCC(F)F: 57.5
COCOCCN.Cl → CCl.NCCOCO: 59.1
COCOCP(C)C.Cl → CCl.CP(C)COCO: 56.6
COCOC[SiH3].Cl → CCl.OCOC[SiH3]: 60.4
COCOC.Cl → CCl.COCO: 57.9